Lowest calculated barriers found (gas phase, electronic energies; products apart, ions in contact; closed-shell steps only; from a machine-learned potential)

product, barrier, reaction energy (kJ/mol)

CC(C)COCOCCCl
C=COCOCC(C)C.Cl	273 ± 3	76 ± 3  (loss of hydrogen chloride)
C=CCl.CC(C)COCO	310 ± 3	66 ± 3
C=O.CC(C)COCCCl	343 ± 3	66 ± 3  (loss of formaldehyde)
CCC(C)OCOCCCl	417 ± 3	-9 ± 3
CC(C)CC(Cl)COCO	447 ± 3	-37 ± 3

NCOCOCBr
C=N.OCOCBr	206 ± 2	68 ± 2
CN.O=COCBr	248 ± 2	-11 ± 2  (loss of methylamine)
COCOC=[NH2+].[Br-]	260 ± 2	9 ± 2  (loss of bromide)
C=O.NCOCBr	351 ± 2	58 ± 2  (loss of formaldehyde)
C=O.C=[O+]CN.[Br-]	364 ± 9	350 ± 9

FCCOCOCc1ccc(Cl)cc1
C=C1C=CC(Cl)=CC1.O=COCCF	249 ± 4	78 ± 4

C#CCCOCOC[N+](=O)[O-]
C#CCCOCOCON=O	213 ± 3	-15 ± 3  ([1,2] shift of a group)
C#CCCOCON=O.C=O	252 ± 3	53 ± 3  (loss of formaldehyde)
C#CCCOC1OCN(O)O1	252 ± 9	-14 ± 3
C#CCCOCO/C=[N+](\[O-])O	285 ± 3	62 ± 3  ([1,3] hydrogen shift)
C=O.O=NO.[CH]OCCC#C	285 ± 3	348 ± 3
C#CCCO[N+]1([O-])COCO1	359 ± 3	164 ± 3